Isomers by computed energy, kcal/mol (gas phase, electronic energies; best shapes found; from a machine-learned potential)

C/C=C/C(=C=S)C(=O)O  0.0
C/C=C\C(=C=S)C(=O)O  1.1 ± 0.6
CC1C=C(C(=O)O)C1=S  6.3 ± 0.6
C[C@@]12C[C@]1(C(=O)O)C2=S  20.6 ± 0.7

CNC=C=C(C)C(C)=O  0.0
CNC#C/C(C)=C(/C)O  11.6 ± 0.6
C/C(O)=C(\C)C1=CN1C  41.4 ± 0.6

CC1(Br)CNP1O  0.0
CC(Br)(C=N)PO  12.4 ± 0.5
C[C@@]1(Br)[C@H](N)P1O  13.2 ± 0.5
N=CC(CBr)PO  14.9 ± 0.5
CC(Br)/C=[NH+]/P[O-]  20.2 ± 0.5

CC1N=COCC1(C)C  0.0
C[C@@H]1N[C@@H]2C[C@@]1(C)CO2  2.2 ± 0.6
C[C@@H]1N=CC[C@@]1(C)CO  4.4 ± 0.6

N[C@@H]1CC[C@@H](C(=O)Br)C1  0.0
CC1(C(=O)Br)CCCN1  2.9 ± 0.6
C=C(CCCN)C(=O)Br  18.0 ± 0.6

C[C@@H](OCN)[C@@]1(C)S[C@@]1(C)N  0.0
C/C(OCN)=C(\C)C(C)(N)S  7.7 ± 0.8
C/C(OCN)=C(\C)C(C)([NH3+])[S-]  19.8 ± 0.8

CC[SiH]1C=NNC(C)=C1  0.0
CC[SiH]1C=NN=C(C)C1  9.8 ± 0.7
CC[Si@@]12C=NN[C@]1(C)C2  24.0 ± 0.7
CC[Si@]1(C=[N+]=[N-])C[C@@H]1C  28.3 ± 0.7
CC[Si@@]12[C]NN[C@]1(C)C2  63.0 ± 0.7

O=C1CC(Cl)=C1F  0.0
C=C=C(F)C(=O)Cl  6.0 ± 0.5
C=C(Cl)C(F)=C=O  10.3 ± 0.5

CCOC(=O)C(C)CC  0.0
C/C=C(\C)C(O)OCC  27.4 ± 0.4
CCO/C=C(\C)C(C)O  32.6 ± 0.4

C[C@@H]1O[C@H](C)/C(=C/O)C1=O  0.0
CCOC(C)C(=C=O)C=O  19.5 ± 0.4
CCO[C@@H]1CC(=O)[C@@H]1C=O  28.8 ± 0.4